[SiH3]/C=C/CCl with 5 partners: lowest computed barriers found (gas phase, electronic energies; reactants and products apart; machine-learned potential, ±0.6 kcal/mol)

| partner | products | barrier (kcal/mol) | reaction energy (kcal/mol) |
|---|---|---|---|
| cyclopentadiene | [SiH3][C@H]1[C@H](CCl)[C@@H]2C=C[C@H]1C2 | 15.5 | -28.0 |
| hydrogen chloride | ClC/C=C/[SiH2]Cl.[H][H] | 34.6 | -19.7 |
| methanethiol | CSC(C[SiH3])CCl | 42.3 | -23.9 |
| furan | [SiH3][C@H]1[C@H](CCl)[C@@H]2C=C[C@H]1O2 | 20.0 | -12.3 |
| acetic acid | CC(=O)OC(C[SiH3])CCl | 32.2 | -16.5 |